Computed reactions and barriers (gas phase, electronic energies; reactants and products apart)

CP(C)C1=[CH:1][CH2:2]1.[BH3:3]>>CP(C)/C(=[CH:1]/[BH2:3])[CH3:2]
broken C1–C2, B3–H4; formed C1–B3, C2–H4
barrier 7.9 ± 0.5 kcal/mol, ΔE -68.4 ± 0.5 kcal/mol

* * *

F[B:3](F)[F:4].S[C:2]1=[CH:1]C1>>F[B:3](F)[C@@H:1]1C[C@:2]1(S)[F:4]
broken B3–F4; formed C1–B3, C2–F4
barrier 17.9 ± 0.6 kcal/mol, ΔE -5.9 ± 0.6 kcal/mol

C1=C([SH:1])C1.F[B:2](F)[F:3]>>F[B:2](F)[S:1]C1=CC1.[FH:3]
broken S1–H4, B2–F3; formed S1–B2, H4–F3
barrier 33.7 ± 0.6 kcal/mol, ΔE 19.8 ± 0.6 kcal/mol

F[B:2](F)[F:3].SC1=[CH:1]C1>>F[B-:2](F)=[C:1]1CC1=[SH+].[FH:3]
broken C1–H4, B2–F3; formed C1–B2, H4–F3
barrier 44.0 ± 0.6 kcal/mol, ΔE 22.2 ± 0.6 kcal/mol

C1=C([SH:2])[CH2:1]1.F[B:3](F)F>>F[B-:3](F)(F)[S+:2]=C1C=[CH:1]1.[H:4][H:5]
broken C1–H4, S2–H5; formed S2–B3, H4–H5
barrier 62.1 ± 0.6 kcal/mol, ΔE 16.4 ± 0.6 kcal/mol

* * *

CC(C)[C:2]1=[CH:1]C1.F[B:3](F)[F:4]>>CC(C)[C@@:2]1([F:4])C[C@@H:1]1[B:3](F)F
broken B3–F4; formed C1–B3, C2–F4
barrier 21.1 ± 0.7 kcal/mol, ΔE -10.2 ± 0.7 kcal/mol

CC(C)[C:1]1=C[CH2:2]1.F[B:3](F)[F:4]>>CC(C)/[C:1](=C/[CH2:2][B:3](F)F)[F:4]
broken C1–C2, B3–F4; formed C1–F4, C2–B3
barrier 27.8 ± 0.7 kcal/mol, ΔE -15.9 ± 0.7 kcal/mol

CC(C)C1=[CH:1]C1.F[B:2](F)[F:3]>>CC(C)C1=[C:1]([B:2](F)F)C1.[FH:3]
broken C1–H4, B2–F3; formed C1–B2, H4–F3
barrier 45.8 ± 0.7 kcal/mol, ΔE 22.9 ± 0.7 kcal/mol

* * *

CC(=O)[C:2]1=[CH:1]C1.F[B:3](F)[F:4]>>CC(=O)[C@:2]1([B:3](F)F)C[C@H:1]1[F:4]
broken B3–F4; formed C1–F4, C2–B3
barrier 25.3 ± 0.7 kcal/mol, ΔE -9.1 ± 0.7 kcal/mol

* * *

F[B:3](F)[F:4].O[C:2]1=[CH:1]C1>>O[C@@:2]1([F:4])C[C@@H:1]1[B:3](F)F
broken B3–F4; formed C1–B3, C2–F4
barrier 11.7 ± 0.6 kcal/mol, ΔE -13.8 ± 0.6 kcal/mol

F[B:2](F)[F:3].OC1=[CH:1]C1>>OC1=[C:1]([B:2](F)F)C1.[FH:3]
broken C1–H4, B2–F3; formed C1–B2, H4–F3
barrier 42.0 ± 0.6 kcal/mol, ΔE 20.6 ± 0.6 kcal/mol

* * *

CC(C)(C)[C:2]1=[CH:1]C1.F[B:3](F)[F:4]>>CC(C)(C)[C@:2]1([F:4])C[C@H:1]1[B:3](F)F
broken B3–F4; formed C1–B3, C2–F4
barrier 17.6 ± 0.8 kcal/mol, ΔE -9.0 ± 0.8 kcal/mol

CC(C)(C)[C:2]1=[CH:1]C1.F[B:3](F)[F:4]>>CC(C)(C)[C@:2]1([B:3](F)F)C[C@H:1]1[F:4]
broken B3–F4; formed C1–F4, C2–B3
barrier 27.5 ± 0.8 kcal/mol, ΔE -2.8 ± 0.8 kcal/mol

CC(C)(C)C1=[CH:1]C1.F[B:2](F)[F:3]>>CC(C)(C)C1=[C:1]([B:2](F)F)C1.[FH:3]
broken C1–H4, B2–F3; formed C1–B2, H4–F3
barrier 45.9 ± 0.8 kcal/mol, ΔE 22.8 ± 0.8 kcal/mol

CC(C)(C1=CC1)[CH3:1].F[B:2](F)[F:3]>>CC(C)(C1=CC1)[CH2:1][B:2](F)F.[FH:3]
broken C1–H4, B2–F3; formed C1–B2, H4–F3
barrier 61.3 ± 0.8 kcal/mol, ΔE 31.6 ± 0.8 kcal/mol

* * *

COC[C:1]1=C[CH2:2]1.F[B:3](F)[F:4]>>COC/[C:1](=C/[CH2:2][B:3](F)F)[F:4]
broken C1–C2, B3–F4; formed C1–F4, C2–B3
barrier 34.3 ± 0.8 kcal/mol, ΔE -15.3 ± 0.7 kcal/mol

* * *

C[Si:2](C)(C)[C:1]1=CC1.F[B:3](F)[F:4]>>C[Si:2](C)(C)[F:4].F[B:3](F)[C:1]1=CC1
broken C1–Si2, B3–F4; formed C1–B3, Si2–F4
barrier 30.6 ± 0.8 kcal/mol, ΔE -3.9 ± 0.8 kcal/mol

C[Si](C)(C)C1=C[CH2:1]1.F[B:2](F)[F:3]>>C[Si](C)(C)C1=C[CH:1]1[B:2](F)F.[FH:3]
broken C1–H4, B2–F3; formed C1–B2, H4–F3
barrier 47.8 ± 0.8 kcal/mol, ΔE 27.2 ± 0.8 kcal/mol

* * *

C1=[CH:3]C[CH:4]=C1.C1[CH:1]=[CH:2]1>>C1=C[C@H:4]2C[C@@H:3]1[C@H:1]1C[C@H:2]12
formed C1–C3, C2–C4
barrier 8.5 ± 0.3 kcal/mol, ΔE -47.3 ± 0.3 kcal/mol

C1=C[CH2:1]1.C1=[CH:2]C[CH:3]=C1>>C1=C[CH:1]1[CH:2]1C=C[CH2:3]C1
broken C1–H4; formed C1–C2, H4–C3
barrier 53.0 ± 0.3 kcal/mol, ΔE -20.5 ± 0.3 kcal/mol

* * *

C1=[CH:3]C[CH:4]=C1.c1ccc(C[C:2]2=[CH:1]C2)cc1>>C1=C[C@H:4]2C[C@@H:3]1[C@:2]1(Cc3ccccc3)C[C@@H:1]12
formed C1–C4, C2–C3
barrier 13.4 ± 0.6 kcal/mol, ΔE -48.5 ± 0.6 kcal/mol

* * *

C1=[CH:3]C[CH:4]=C1.COC[C:2]1=[CH:1]C1>>COC[C@:2]12C[C@H:1]1[C@H:4]1C=C[C@@H:3]2C1
formed C1–C4, C2–C3
barrier 8.7 ± 0.5 kcal/mol, ΔE -47.4 ± 0.4 kcal/mol

C1=[CH:3]C[CH:4]=C1.CO[CH2:2]C1=[CH:1]C1>>CO/[CH:2]=C1/C[C@@H:1]1[C@H:3]1C=C[CH2:4]C1
broken C2–H5; formed C1–C3, H5–C4
barrier 42.2 ± 2.0 kcal/mol, ΔE -36.9 ± 0.5 kcal/mol

* * *

C1=[CH:3]C[CH:4]=C1.FC(F)(F)O[C:2]1=[CH:1]C1>>FC(F)(F)O[C@:2]12C[C@H:1]1[C@H:3]1C=C[C@@H:4]2C1
formed C1–C3, C2–C4
barrier 9.6 ± 0.9 kcal/mol, ΔE -50.7 ± 0.9 kcal/mol